Retro-[2+2] cycloaddition, calculated (gas phase, no zero-point energy; closed-shell steps only; machine-learned potential)

barrier in kcal/mol
O[C@@H]1O[C@H](C#CF)O1 | O=CC#CF.O=CO | 30 ± 1
CC1(C)COC12CO2 | C=O.CC(C)=C1CO1 | 67 ± 1
C[C@H]1CO[C@]1(C)[C@](C)(F)Cl | C=CC.CC(=O)C(C)(F)Cl | 72 ± 1
CC[SiH]1CCN1OC | C=C.CC/[SiH]=N\OC | 58 ± 1
N[C@H]1CO[C@]1(F)[C@@H](S)N=O | C=CN.O=NC(S)C(=O)F | 64 ± 1
COC(=N)[C@]1(N)C[C@@H](S)O1 | C=CS.COC(=N)C(N)=O | 54 ± 1
CCOCN1N=CN1 | C#N.CCOCN=N | 43 ± 2
NC1CS/C1=N\CO | C=S.NC=C=NCO | 59 ± 1
CON1C(=O)CC1N | C=C=O.CO/N=C/N | 52 ± 1
C=C[C@H]1C[C@](C)(OC)N1C | C/N=C(\C)OC.C=CC=C | 56 ± 2
C1O/C(=C2\CP2)S1 | C=O.S=C=C1CP1 | 40 ± 2
COC(=N)[C@]1(N)C[C@@H](S)O1 | C=C(N)C(=N)OC.O=CS | 40 ± 1